Loss of acetaldehyde, calculated reaction energy and barrier (electronic energies, gas phase; products apart; closed-shell steps only; machine-learned potential)

reaction energy, barrier in kcal/mol
C[C@H](O)[C@@H]1C=C1P>>CC=O.PC1=CC1  +16.4 ± 0.5  44.2 ± 0.5
CC/N=C(/C)NOCC>>CC=O.CCNC(C)=N  -35.4 ± 0.6  40.6 ± 0.7
C[C@H](O)[C@@H](C(=O)C=N)[C@H](C)F>>CC(F)/C=C(\O)C=N.CC=O  +18.4 ± 0.8  33.9 ± 0.8
C=CC(N)(P)C(C)=O>>C=CC(N)=P.CC=O  +16.1 ± 0.6  66.3 ± 0.6
C/C(PS)=C(/C)SC(C)O>>CC(=S)C(C)PS.CC=O  +11.3 ± 0.7  35.8 ± 0.7
CC(O)CCC1=CCC1>>CC=O.CCC1=CCC1  +13.6 ± 0.4  90.1 ± 0.4
CC(O)SCCCO>>CC=O.OCCCS  +13.2 ± 0.6  50.5 ± 0.6
C[C@H]1OC=C2C[C@@H]2[C@@H](F)O1>>C=C(C=O)/C=C/F.CC=O  -6.3 ± 0.7  58.5 ± 0.7
CO[C@H](C)O[C@H](C)CN>>CC=O.COC(C)CN  +12.7 ± 0.6  72.0 ± 0.6
CC(O)/C=C\NS>>C=CNS.CC=O  +15.4 ± 0.5  71.3 ± 0.5
C=COC(C)(C)OC>>C=C(C)OC.CC=O  +9.3 ± 0.3  45.5 ± 0.3
CC#CC(C)(CBr)OCC>>CC=C=C(C)CBr.CC=O  +5.1 ± 0.7  47.1 ± 0.7